Substitution at oxygen: 6 computed examples (gas phase, no zero-point energy; reactants and products apart; closed-shell steps only; ±3 kJ/mol)

reaction energy in kJ/mol
- C=[O+][O-].Fc1ccc(CCCl)cc1 → C=O.[O-][Cl+]CCc1ccc(F)cc1: -30
- CP(C)C.O=[N+]([O-])CCCl → CP(C)(C)=O.O=NCCCl: -167
- C#[N+][O-].CSC(C)Cl → C#N.CC(Cl)S(C)=O: -149
- C=[N+](C)[O-].CC(N)Cl → C=NC.CC(Cl)[NH2+][O-]: +112
- O=[N+]([O-])CCCl.S → O=NCCCl.O=[SH2]: +122
- C=[N+](C)[O-].COC(C)Cl → C=NC.CC(Cl)[O+](C)[O-]: +292